Computed reactions and barriers (gas phase, no zero-point energy; products apart; closed-shell steps only; from a machine-learned potential, ±2 kJ/mol)

reactant: CC[C:1](CCl)([F:2])[PH:3]S
product: CC/[C:1](CCl)=[P:3]\S.[FH:2]
bonds: broken C1-F2, P3-H4; formed F2-H4
reaction energy: 28 kJ/mol
barrier: 212 kJ/mol

reactant: CC[C:1](PS)([F:2])[CH2:3]Cl
product: CC/[C:1](PS)=[CH:3]/Cl.[FH:2]
bonds: broken C1-F2, C3-H4; formed F2-H4
reaction energy: 47 kJ/mol
barrier: 244 kJ/mol

reactant: C[CH2:1][C:2](F)(CCl)[PH:3]S
product: C/[CH:1]=[C:2](/F)CCl.S[PH2:3]
bonds: broken C1-H4, C2-P3; formed P3-H4
reaction energy: 111 kJ/mol
barrier: 260 kJ/mol

reactant: CC[C:1](F)([CH2:2]Cl)[PH:3]S
product: CC/[C:1](F)=[CH:2]/Cl.S[PH2:3]
bonds: broken C1-P3, C2-H4; formed P3-H4
reaction energy: 112 kJ/mol
barrier: 270 kJ/mol

reactant: C[CH2:1][C:2](F)(PS)[CH2:3][Cl:4]
product: C[CH2:1][CH2:3][C:2](F)(PS)[Cl:4]
bonds: broken C1-C2, C3-Cl4; formed C1-C3, C2-Cl4
reaction energy: 5 kJ/mol
barrier: 303 kJ/mol

reactant: C[CH2:1][C:2](F)(CCl)[PH:3]S
product: C[CH3:1].F/[C:2](CCl)=[P:3]/S
bonds: broken C1-C2, P3-H4; formed C1-H4
reaction energy: 105 kJ/mol
barrier: 386 kJ/mol

reactant: CC(=S)[C:2](F)([NH:1]C)[Cl:3]
product: CC(=S)/[C:2](F)=[N:1]/C.[ClH:3]
bonds: broken N1-H4, C2-Cl3; formed Cl3-H4
reaction energy: 46 kJ/mol
barrier: 95 kJ/mol

reactant: CC([C:3](F)(Cl)[NH:2][CH3:1])=[S:4]
product: C/C(=[C:3](/F)Cl)[SH:4].[CH2:1]=[NH:2]
bonds: broken C1-H5, N2-C3; formed S4-H5
reaction energy: 126 kJ/mol
barrier: 260 kJ/mol

reactant: CNC(F)(Cl)C([CH3:1])=[S:2]
product: CNC(F)(Cl)C(=[CH2:1])[SH:2]
bonds: broken C1-H3; formed S2-H3
reaction energy: 16 kJ/mol
barrier: 264 kJ/mol

reactant: CC(=S)[C:3](F)([NH:2][CH3:1])[Cl:4]
product: CC(=S)[C:3](F)([CH3:1])[NH:2][Cl:4]
bonds: broken C1-N2, C3-Cl4; formed C1-C3, N2-Cl4
reaction energy: 88 kJ/mol
barrier: 368 kJ/mol

reactant: C[C@@]1(S)CC[O:3][C@@H:2]1[CH2:1]C
product: CC(S)(CC[OH:3])/[CH:2]=[CH:1]/C
bonds: broken C1-H4, C2-O3; formed O3-H4
reaction energy: 47 kJ/mol
barrier: 298 kJ/mol

reactant: CC[C@H:1]1OCC[C@@:2]1(C)[SH:3]
product: CC[CH2:1]OCC[C:2](C)=[S:3]
bonds: broken C1-C2, S3-H4; formed C1-H4
reaction energy: 61 kJ/mol
barrier: 304 kJ/mol

reactant: CC[C@H]1OC[CH2:1][C@@:2]1(C)[SH:3]
product: CCC(OC[CH3:1])[C:2](C)=[S:3]
bonds: broken C1-C2, S3-H4; formed C1-H4
reaction energy: 52 kJ/mol
barrier: 327 kJ/mol

reactant: CC[C@@H]1[C@](C)(S)[CH2:3][CH2:2][O:1]1
product: CC[C@H]([C@](C)(S)[CH:3]=[CH2:2])[OH:1]
bonds: broken O1-C2, C3-H4; formed O1-H4
reaction energy: 41 kJ/mol
barrier: 358 kJ/mol

reactant: C[C@@]1(S)CC[O:3][C@@H:2]1[CH2:1]C
product: C[C@@]1(S)CC[O:3][C@@H:1](C)[CH2:2]1
bonds: broken C1-H4, C2-O3; formed C1-O3, C2-H4
reaction energy: -21 kJ/mol
barrier: 408 kJ/mol

reactant: C/C(=[N:1]\CN=C=S)[NH:2][CH2:3][OH:4]
product: CC([NH:1]CN=C=S)=[NH:2].[CH2:3]=[O:4]
bonds: broken N2-C3, O4-H5; formed N1-H5
reaction energy: 79 kJ/mol
barrier: 97 kJ/mol

reactant: C/C(=N\CN=C=S)[NH:1][CH2:2][OH:3]
product: C/C(=N\CN=C=S)[N:1]=[CH2:2].[OH2:3]
bonds: broken N1-H4, C2-O3; formed O3-H4
reaction energy: 97 kJ/mol
barrier: 243 kJ/mol

reactant: C/C(=N\CN=C=S)[NH:1][CH2:2][OH:3]
product: C/C(=N\CN=C=S)[NH2:1].[CH2:2]=[O:3]
bonds: broken N1-C2, O3-H4; formed N1-H4
reaction energy: 87 kJ/mol
barrier: 250 kJ/mol